Lowest calculated barriers found (electronic energies, gas phase; reactants and products apart; closed-shell steps only)

CC(=O)C1CCC1.N

| product | reaction energy (kcal/mol) | barrier (kcal/mol) |
|---|---|---|
| CC(N)(O)C1CCC1 | -8 ± 1 | 35 ± 1 |
| C.NC(=O)C1CCC1 | -12 ± 1 | 70 ± 1 |
| C1CCC1.CC(N)=O | -7 ± 1 | 74 ± 1 |

CC1=C(Cl)CN/C1=C(/C)F

| product | reaction energy (kcal/mol) | barrier (kcal/mol) |
|---|---|---|
| CC1=CC(Cl)N/C1=C(/C)F | -5 ± 1 | 69 ± 1 |
| Cc1c(Cl)c[nH]c1C(C)F | -18 ± 1 | 70 ± 1 |
| C=C(F)C1=C(C)C(Cl)CN1 | 2 ± 1 | 89 ± 1 |

C=CCCC=O

| product | reaction energy (kcal/mol) | barrier (kcal/mol) |
|---|---|---|
| C=CCOC=C | 17 ± 1 | 49 ± 1 |
| OC1CC=CC1 | -8 ± 1 | 62 ± 1 |
| C=CC/C=C\O | 7 ± 1 | 65 ± 1 |
| C1=COCCC1 | -5 ± 1 | 66 ± 1 |
| O=C1CCCC1 | -23 ± 1 | 67 ± 1 |
| C1=CCOCC1 | -1 ± 1 | 70 ± 1 |
| C=CC/C=C/O | 8 ± 1 | 71 ± 1 |
| C=C=O.C=CC | 21 ± 1 | 71 ± 1 |
| C=C=C.C=CO | 43 ± 1 | 74 ± 1 |
| C=CC=C.C=O | 28 ± 1 | 75 ± 1 |
| C=C[C@H]1C[C@H]1O | 17 ± 1 | 76 ± 2 |
| C1C[C@H]2OC[C@@H]12 | 26 ± 1 | 78 ± 1 |
| C=CC(C)C=O | -1 ± 1 | 92 ± 1 |

COC/C=C/CC1CCC1

| product | reaction energy (kcal/mol) | barrier (kcal/mol) |
|---|---|---|
| C=CCCC1CCC1.C=O | 10 ± 1 | 49 ± 1 |
| C=CCCC/C=C/COC | -2 ± 1 | 78 ± 2 |
| C=C(CC)C/C=C/COC | -6 ± 1 | 80 ± 2 |
| CCC/C=C/C=C/COC | -9 ± 1 | 91 ± 1 |

COC(=O)CCN

| product | reaction energy (kcal/mol) | barrier (kcal/mol) |
|---|---|---|
| CO/C(O)=C/CN | 23 ± 1 | 53 ± 1 |
| C=C(O)OC.C=N | 49 ± 1 | 58 ± 1 |
| COC1(O)CCN1 | 29 ± 1 | 63 ± 1 |
| CO.O=C1CCN1 | 27 ± 1 | 64 ± 1 |
| C=C=O.C=N.CO | 64 ± 1 | 73 ± 1 |
| CO.NCC=C=O | 43 ± 1 | 78 ± 1 |
| CNCCC(=O)O | -4 ± 1 | 80 ± 1 |
| C=O.NCCC=O | 36 ± 1 | 81 ± 1 |
| C=N.COC(C)=O | 22 ± 1 | 81 ± 2 |
| CO[C@]1(O)C[C@@H]1N | 39 ± 1 | 93 ± 1 |
| C=O.NCC[C]O | 87 ± 1 | 109 ± 1 |

C/C(P)=C(/C)CCO

| product | reaction energy (kcal/mol) | barrier (kcal/mol) |
|---|---|---|
| CC(=P)C(C)CCO | -1 ± 1 | 62 ± 1 |
| C[C@H](P)[C@]1(C)CCO1 | 6 ± 1 | 69 ± 1 |
| C=O.CC(C)=C(C)P | 19 ± 1 | 91 ± 1 |
| C.CC(=C=P)CCO | 25 ± 1 | 97 ± 2 |